Computed reactant, transition state and product (electronic energies, gas phase; machine-learned potential, ±0.7 kcal/mol)

CSC(=C=O)/N=N/N=N/S → CS/C(C#[O+])=N\N=N\N[S-] ([1,2] hydrogen shift)

Start (Å)
C 0.22 2.07 1.14
S -1.43 1.63 0.56
C -1.43 -0.10 0.84
C -2.20 -0.50 1.86
O -2.89 -0.79 2.74
N -0.76 -1.10 0.16
N 0.01 -0.66 -0.73
N 0.62 -1.79 -1.34
N 1.39 -1.35 -2.22
S 2.19 -2.62 -3.03
H 0.97 1.56 0.54
H 0.31 3.14 1.00
H 0.34 1.83 2.19
H 2.85 -1.79 -3.83

Saddle point (Å), 51 kcal/mol above the start
C 0.32 2.05 0.98
S -1.32 1.63 0.36
C -1.40 -0.07 0.77
C -2.23 -0.36 1.78
O -2.96 -0.57 2.65
N -0.74 -1.14 0.19
N 0.08 -0.81 -0.69
N 0.66 -1.99 -1.19
N 1.50 -1.67 -2.07
S 2.35 -2.79 -3.02
H 1.08 1.47 0.46
H 0.46 3.11 0.77
H 0.38 1.89 2.05
H 2.02 -1.24 -3.13

Product (Å), 2 kcal/mol from the start
C 0.43 2.03 0.84
S -1.20 1.61 0.18
C -1.35 -0.06 0.71
C -2.19 -0.24 1.74
O -2.93 -0.34 2.61
N -0.74 -1.19 0.21
N 0.08 -0.96 -0.71
N 0.63 -2.15 -1.14
N 1.43 -1.85 -2.11
S 2.36 -2.87 -2.97
H 1.19 1.43 0.34
H 0.58 3.08 0.62
H 0.46 1.87 1.91
H 1.46 -0.85 -2.33

Bond lengths, start to saddle to product (Å; atoms in order): S10–H14 1.34, 1.59, 2.30; N9–H14 2.22, 1.26, 1.02